Loss of methylamine, calculated (electronic energies, gas phase; products apart; closed-shell steps only; ±0.6 kcal/mol)

(reaction energy, barrier; kcal/mol)
- C=C[C@](O)(NC)[C@@H](C)O → C=CC(=O)C(C)O.CN: 9.7, 36.7
- CNC1C=C(OC)CN1 → CN.COC1=CC=NC1: 8.9, 53.4
- CNC(N)(N)C(=O)O → CN.N=C(N)C(=O)O: 8.9, 54.2
- CNP(C)/C=C(/C)N → C=C(N)/C=P/C.CN: 33.8, 58.7